Easiest reactions found, calculated (gas phase, electronic energies; reactants and products apart; closed-shell steps only; from a machine-learned potential)

Reactions of B/C=N/C(F)(CN=C)N=C

| product | barrier (kcal/mol) | reaction energy (kcal/mol) | kind |
|---|---|---|---|
| BC(CN=C)/N=C(/F)N=C | 26.7 ± 0.7 | -4.9 ± 0.7 | [3,3] sigmatropic shift |
| BC(CN=C)/N=C(\F)N=C | 26.9 ± 0.7 | -4.5 ± 0.7 | [3,3] sigmatropic shift |
| B/C=N/C(F)=N/CCN=C | 28.9 ± 0.7 | -5.8 ± 0.7 | [3,3] sigmatropic shift |
| [BH2-]=CNC(F)(C=[N+]=C)N=C | 59.1 ± 0.7 | 25.1 ± 0.7 | [1,3] hydrogen shift |

Reactions of C=C(C)C1CO1.C=CC=C

| product | barrier (kcal/mol) | reaction energy (kcal/mol) | kind |
|---|---|---|---|
| C[C@@]1([C@@H]2CO2)CC=CCC1 | 24.3 ± 0.4 | -42.6 ± 0.4 | [4+2] cycloaddition |
| C[C@@]1([C@H]2CO2)CC=CCC1 | 24.4 ± 0.4 | -42.6 ± 0.4 | [4+2] cycloaddition |
| C=C[C@@H]1COC[C@H]1C(=C)C | 58.5 ± 2.1 | -39.6 ± 0.4 |  |
| C=CCCCC(=O)C(=C)C | 58.6 ± 2.0 | -49.4 ± 0.4 |  |

Reactions of C#N.FC(F)(F)c1ccc(C2CO2)cc1

| product | barrier (kcal/mol) | reaction energy (kcal/mol) | kind |
|---|---|---|---|
| FC(F)(F)C1=C[C@@H]2N=C[C@H]1C=C2[C@H]1CO1 | 43.5 ± 1.1 | 20.6 ± 1.1 | [4+2] cycloaddition |
| FC(F)(F)C1=C[C@@H]2C=N[C@H]1C=C2[C@@H]1CO1 | 43.5 ± 1.1 | 20.9 ± 1.1 | [4+2] cycloaddition |
| FC(F)(F)[C@]12C=C[C@]([C@@H]3CO3)(C=C1)N=C2 | 44.2 ± 1.1 | 22.9 ± 1.1 | [4+2] cycloaddition |
| FC(F)(F)C1=C[C@@H]2N=C[C@H]1C=C2[C@@H]1CO1 | 44.6 ± 1.1 | 21.4 ± 1.1 | [4+2] cycloaddition |
| N=CC1C=C(C(F)(F)F)C=C/C1=C1\CO1 | 58.2 ± 1.1 | 28.3 ± 1.1 | addition |
| N#C[C@]1(C(F)(F)F)C=C[C@@H]([C@@H]2CO2)C=C1 | 59.4 ± 1.1 | 12.2 ± 1.1 | addition |

Reactions of CCC1OCON1C

| product | barrier (kcal/mol) | reaction energy (kcal/mol) | kind |
|---|---|---|---|
| C=NC(CC)OCO | 52.3 ± 2.1 | -25.0 ± 0.6 |  |
| CCC(NC)OC=O | 55.3 ± 2.1 | -49.0 ± 0.6 |  |
| C/C=C/OCONC | 72.8 ± 0.6 | 16.6 ± 0.6 |  |

Reactions of B/C=C(/C)[C@@H]1C[C@H](C)S1

| product | barrier (kcal/mol) | reaction energy (kcal/mol) | kind |
|---|---|---|---|
| B/C=C(/C)C=C.CC=S | 47.3 ± 2.1 | 24.0 ± 0.6 | retro-[2+2] cycloaddition |
| B/C=C(/C)C(S)CC=C | 56.2 ± 2.1 | 6.6 ± 0.6 |  |

Reactions of C1O[C@@H]1[C@H]1CO1.C=CO

| product | barrier (kcal/mol) | reaction energy (kcal/mol) | kind |
|---|---|---|---|
| O=CC[C@@H](CO)[C@H]1CO1 | 45.7 ± 0.4 | -44.4 ± 0.4 |  |

Reactions of CPCNC(=O)OC(C)O

| product | barrier (kcal/mol) | reaction energy (kcal/mol) | kind |
|---|---|---|---|
| CC=O.CPCNC(=O)O | 48.2 ± 0.7 | 12.3 ± 0.7 | loss of acetaldehyde |
| C=PC.CC(O)OC(=N)O | 56.4 ± 0.7 | 36.5 ± 0.7 |  |
| CPC/N=C(/O)OC(C)O | 57.9 ± 0.7 | 24.5 ± 0.7 | [1,3] hydrogen shift |
| C=CO.CPCNC(=O)O | 58.0 ± 0.7 | 21.6 ± 0.7 |  |
| CC(O)O.CPCN=C=O | 58.5 ± 0.7 | 25.0 ± 0.7 |  |

Reactions of C=CC(=C)C.NC(=O)C1CO1

| product | barrier (kcal/mol) | reaction energy (kcal/mol) | kind |
|---|---|---|---|
| CC1=CCO[C@@](N)([C@@H]2CO2)C1 | 39.1 ± 0.8 | -6.5 ± 0.8 | [4+2] cycloaddition |
| C/C=C(/C)C[C@@H]1O[C@H]1C(N)=O | 57.0 ± 0.8 | -25.6 ± 0.8 | addition |
| C=CC(C)(C)[C@@H]1O[C@H]1C(N)=O | 59.2 ± 2.1 | -23.8 ± 0.8 | addition |